Lowest calculated barriers found (gas phase, electronic energies; products apart)

CC1(NN)C=N1
- C/C(C=N)=N\N: Ea = 24.4 ± 2.0 kcal/mol, reaction energy -37.9 ± 0.4 kcal/mol
- [CH]/N=C(/C)NN: Ea = 34.2 ± 0.4 kcal/mol, reaction energy 11.1 ± 0.4 kcal/mol  (ring opening)
- C=C(C=N)NN: Ea = 34.5 ± 0.4 kcal/mol, reaction energy -26.4 ± 0.4 kcal/mol
- C[C@@]12NN[C@@H]1N2: Ea = 56.2 ± 0.5 kcal/mol, reaction energy 2.2 ± 0.4 kcal/mol

CCO[C@@H](O)O[C@H](C)O
- CC(O)O.CCOC=O: Ea = 43.2 ± 0.4 kcal/mol, reaction energy 0.6 ± 0.4 kcal/mol
- CC=O.CCOC(O)O: Ea = 49.8 ± 0.4 kcal/mol, reaction energy 12.9 ± 0.4 kcal/mol  (loss of acetaldehyde)
- C=C.CC(O)OC(O)O: Ea = 72.7 ± 0.4 kcal/mol, reaction energy 17.6 ± 0.4 kcal/mol  (loss of ethylene)